Easiest reactions found, calculated (electronic energies, gas phase; products apart; closed-shell steps only)

CC(=O)CC(C#N)c1cccs1
* CC(=O)CC1(c2cccs2)C=N1, barrier 75.3 ± 2.2 kcal/mol   reaction energy +38.4 ± 0.8 kcal/mol
* C=C1CC(c2cccs2)C(=N)O1, barrier 78.6 ± 0.9 kcal/mol   reaction energy +9.1 ± 0.8 kcal/mol
* C.N#CC(C=C=O)c1cccs1, barrier 93.2 ± 0.8 kcal/mol   reaction energy +29.8 ± 0.8 kcal/mol  (loss of methane)
* CC(=O)/C=C/c1cccs1.[C-]#[NH+], barrier 96.0 ± 2.2 kcal/mol   reaction energy +37.7 ± 0.8 kcal/mol
* C=C=CC(=S)C(C#N)CC(C)=O, barrier 107.8 ± 0.8 kcal/mol   reaction energy +46.1 ± 0.8 kcal/mol

* * *

CC(C#N)c1ccc(N)cc1
* CC(C#N)C1=CCC(=N)C=C1, barrier 81.2 ± 0.8 kcal/mol   reaction energy +27.4 ± 0.8 kcal/mol  (hydrogen shift)
* CC(C#N)C1C=CC(=N)C=C1, barrier 108.4 ± 0.8 kcal/mol   reaction energy +25.7 ± 0.8 kcal/mol  ([1,5] hydrogen shift)

* * *

CC(C#N)S(C)(=O)=O
* CC(C#N)=S(C)(=O)O, barrier 56.8 ± 0.6 kcal/mol   reaction energy +37.8 ± 0.6 kcal/mol  ([1,3] hydrogen shift)
* C=S(=O)(O)C(C)C#N, barrier 64.1 ± 0.6 kcal/mol   reaction energy +45.3 ± 0.6 kcal/mol  ([1,3] hydrogen shift)
* CC=S(C)(=O)OC#N, barrier 87.5 ± 0.6 kcal/mol   reaction energy +59.1 ± 0.6 kcal/mol  ([1,3] shift of a group)
* COS(C)(=O)=CC#N, barrier 90.5 ± 0.6 kcal/mol   reaction energy +48.6 ± 0.6 kcal/mol  ([1,3] shift of a group)

* * *

N#CC([SiH3])CCl
* [SiH3]N=C=CCCl, barrier 53.9 ± 0.5 kcal/mol   reaction energy +9.2 ± 0.4 kcal/mol  ([1,3] shift of a group)
* C=C([SiH3])C#N.Cl, barrier 60.0 ± 0.4 kcal/mol   reaction energy +15.3 ± 0.4 kcal/mol  (loss of hydrogen chloride)
* N#CC(Cl)C[SiH3], barrier 70.5 ± 0.5 kcal/mol   reaction energy +3.3 ± 0.4 kcal/mol
* N=C1[SiH2]C1CCl, barrier 73.8 ± 0.4 kcal/mol   reaction energy +38.9 ± 0.4 kcal/mol
* C=C[SiH3].N#CCl, barrier 83.9 ± 2.0 kcal/mol   reaction energy +36.6 ± 0.4 kcal/mol
* N=C=C([SiH3])CCl, barrier 85.0 ± 0.4 kcal/mol   reaction energy +19.2 ± 0.4 kcal/mol
* [C-]#[N+][SiH2]CCCl, barrier 94.8 ± 0.4 kcal/mol   reaction energy -10.4 ± 0.4 kcal/mol